Isomers by computed energy, kcal/mol (electronic energies, gas phase; best shapes found; from a machine-learned potential)

C[C@@H]1ON[C@H](O)C1=O  0.0
C=C1ON[C@H](O)[C@@H]1O  7.6 ± 0.6
C[C@@]12ON[C@H](O)[C@@H]1O2  15.6 ± 0.6
C[C@]1(ON)O[C@H]1C=O  22.7 ± 0.6

---

C=C(PC)/C(C)=C\C  0.0
CPC1=C(C)C(C)C1  3.1 ± 0.6
CP=C=C(C)C(C)C  4.9 ± 0.6
C/P=C/[C@@]1(C)C[C@H]1C  5.3 ± 0.6

---

FC1=NC[C@@H]2CO[C@@]1(F)C2  0.0
O=C[C@@H]1CN=C(F)[C@@H](F)C1  0.4 ± 0.7
FC1=C(F)N2CC(CO2)C1  47.3 ± 0.7
C=C(F)C(F)N1C=CCO1  62.2 ± 0.7

---

C[C@H]1[C@@H](S)CO[Si@@H]1C  0.0
C[C@@H]1[SiH2]COC[C@@H]1S  44.5 ± 0.6
C=C(S)C(C)[SiH2]CO  54.0 ± 0.6
COC[SiH2]C(C)C=S  61.8 ± 0.6
CC[SiH2]COCC=S  63.1 ± 0.6
C[C@@H]1[SiH-]C[OH+]C[C@@H]1S  114.3 ± 0.6

---

CC/C(=C\ON)N(C)C(N)=O  0.0
CC/C(CON)=[N+](\C)C(=N)[O-]  27.1 ± 0.8
CC/C(=C\ON)[NH+](C)C(=N)[O-]  30.3 ± 0.8

---

O=C=C/C=N\C=C=O  0.0
O=C1C(=O)[C@@H]2C=N[C@H]12  14.3 ± 0.6
O=C1C(=O)N2C=CC12  14.5 ± 0.6
O=C=C1O[C@@H]2N=C[C@H]12  43.2 ± 0.6

---

CCC1=C(O)CCC1N=C=O  0.0
CC[C@@H]1NC(=O)[C@@H](C)C1=C=O  1.7 ± 0.8
CC/C(C=O)=C(/CC)N=C=O  6.1 ± 0.8
CCC(=C=O)C(CC)N=C=O  13.8 ± 0.8
CCC1=NC(=O)C1(C=O)CC  24.6 ± 0.8

---

NCC1=C([O-])C[N+]1=S  0.0
NCC1=NSC12CO2  20.9 ± 2.1
NC/C(N=S)=C1/CO1  38.4 ± 2.1

---

C=C(C)C1(N)C=C(N)OC1  0.0
C=C(C)C1(N)CO/C1=C/N  25.2 ± 0.7
C[C@@H]1COC[C@]1(N)C#CN  26.0 ± 0.7
C=C(C)C(N)(C#CN)CO  32.3 ± 0.7

---

C=CC(=C)CC(C)(C)F  0.0
CC(C)(F)CC1=CCC1  8.1 ± 0.6
CC1(F)C[C@@H]2CC[C@H]2C1  10.7 ± 0.6